[3+2] cycloaddition, calculated (gas phase, no zero-point energy; relative to the pair in contact; ±0.7 kcal/mol)

barrier, reaction energy in kcal/mol
CC(=O)/C=C/CF.[N-]=[N+]=[N-]>>CC(=O)[C@@H]1N=N[N-][C@H]1CF  11.9  -6.0
C=CC(C)=O.[N-]=[N+]=[N-]>>CC(=O)C1CN=N[N-]1  16.8  -0.2
C=CC(=O)CO.[N-]=[N+]=[N-]>>C=CC1(CO)[N-]N=NO1  27.4  +25.3
CC(=O)/C=C\Br.[N-]=[N+]=[N-]>>CC1(/C=C\Br)N=N[N-]O1  29.0  +27.7
CC(=O)/C=C/CF.[N-]=[N+]=[N-]>>CC1(/C=C/CF)N=N[N-]O1  29.1  +26.6
C=C(C)/C=C\C(C)=O.[N-]=[N+]=[N-]>>C=C(C)/C=C\C1(C)N=N[N-]O1  31.6  +27.1
C=CC(C)=O.[N-]=[N+]=[N-]>>C=CC1(C)[N-]N=NO1  32.1  +30.0
C=CC(=O)CC#N.O=[N+]=O>>C=CC(=O)Cc1non[o+]1  39.0  +12.7